Calculated reactions (gas phase, electronic energies; closed-shell steps only; ±0.7 kcal/mol)

**C[C@H]1NN[C@@H](C)[C@@]1(C)F**
1. C=C1[C@@H](C)NN[C@H]1C.F; barrier 60 kcal/mol  (loss of hydrogen fluoride)
2. C[C-]1N[NH2+][C@H](C)[C@]1(C)F; barrier 73 kcal/mol  (hydrogen shift)
3. C=C[C@](C)(F)[C@H](C)NN; barrier 84 kcal/mol
4. C[C@H]1N2N[C@@H](C)[C@@]12C.F; barrier 85 kcal/mol  (loss of hydrogen fluoride)
5. C=CNN[C@H](C)[C@H](C)F; barrier 108 kcal/mol
6. CN[C@H]1N[C@@H](C)[C@@]1(C)F; barrier 114 kcal/mol
7. C/C=N\N[C@H](C)[C@H](C)F; barrier 114 kcal/mol

---

**CC(SN)C(C)(C)C(N)=O**
1. CC(SN)C(C)(C)C(=N)O; barrier 48 kcal/mol  ([1,3] hydrogen shift)
2. CC(=S)C(C)(C)C(N)=O.N; barrier 61 kcal/mol  (loss of ammonia)
3. CCC(C)(C)C(=O)NSN; barrier 93 kcal/mol